Isomers, calculated energies in kJ/mol (gas phase, electronic energies; best shapes found; from a machine-learned potential, ±3 kJ/mol)

| isomer | energy |
|---|---|
| CC[C@@]1(N)CCCC[C@H]1F | 0 |
| CCCCC(F)C(=N)CC | 64 |
| CCC(=N)CCCCCF | 71 |